Easiest reactions found, calculated (gas phase, electronic energies; products apart; closed-shell steps only)

{"reactant": "C=CC/C=C(/Br)OC", "reactions_kcal_mol": [{"product": "C#C.C=CC(Br)OC", "barrier": 73, "reaction_energy": 37, "error": 1, "type": "loss of acetylene"}, {"product": "C=CCC(C)C(=O)Br", "barrier": 73, "reaction_energy": -32, "error": 2, "type": "[1,3] shift of a group"}, {"product": "COC1CC=C(Br)C1", "barrier": 98, "reaction_energy": -18, "error": 1}]}